Computed reactant, transition state and product (gas phase, electronic energies; from a machine-learned potential, ±0.5 kcal/mol)

N#CCC1(N)NO1 → N#CC/C(N)=[NH+]/[O-] (ring opening)

12
reactant, positions in Å
N 0.677 2.711 0.972
C 0.216 1.897 0.292
C -0.359 0.834 -0.530
C 0.070 -0.532 -0.034
N -0.220 -0.759 1.319
N -0.067 -1.658 -0.889
O 1.267 -1.008 -0.598
H -0.024 0.961 -1.559
H -1.445 0.912 -0.489
H 0.217 -0.075 1.921
H 0.064 -1.691 1.586
H -0.285 -1.332 -1.831

12
transition state, 34.6 kcal/mol above the reactant
N -0.084 2.709 1.342
C -0.217 1.943 0.487
C -0.346 0.896 -0.522
C -0.072 -0.485 -0.001
N 0.292 -0.648 1.253
N -0.257 -1.547 -0.795
O 1.170 -1.876 -0.909
H 0.373 1.064 -1.326
H -1.346 0.915 -0.956
H 0.577 0.141 1.808
H 0.626 -1.569 1.492
H -0.604 -1.281 -1.711

12
product, -7.1 kcal/mol relative to the reactant
N 0.304 2.870 1.020
C -0.092 2.018 0.349
C -0.605 0.903 -0.453
C 0.014 -0.393 -0.044
N -0.031 -0.823 1.245
N 0.518 -1.206 -0.930
O 1.013 -2.359 -0.625
H -0.404 1.098 -1.506
H -1.687 0.861 -0.319
H 0.050 -0.120 1.960
H 0.529 -1.658 1.370
H 0.501 -0.933 -1.908

Bond lengths, start to saddle to product (Å; atoms in order): C4–O7 1.41, 2.07, 2.28


C=C=C(C)C1(C)C=CC1=O → C=C=C(C)/C(C)=C\C=C=O (ring opening)

20
reactant, positions in Å
C -2.862 0.758 -0.070
C -1.743 0.079 -0.086
C -0.612 -0.581 -0.084
C -0.555 -2.085 -0.018
C 0.702 0.165 -0.104
C 1.646 -0.323 -1.192
C 0.600 1.678 0.064
C 1.176 1.742 1.281
C 1.365 0.267 1.313
O 1.824 -0.543 2.068
H -3.375 1.020 -0.985
H -3.311 1.068 0.866
H 0.107 -2.396 0.791
H -0.163 -2.499 -0.947
H -1.545 -2.499 0.153
H 1.188 -0.216 -2.175
H 1.893 -1.373 -1.043
H 2.574 0.247 -1.173
H 0.190 2.429 -0.594
H 1.406 2.546 1.961

20
transition state, 30.5 kcal/mol above the reactant
C -2.831 0.748 0.146
C -1.702 0.110 -0.027
C -0.553 -0.518 -0.123
C -0.475 -2.020 -0.024
C 0.720 0.220 -0.381
C 1.530 -0.298 -1.541
C 0.884 1.561 0.045
C 0.862 1.614 1.439
C 1.226 0.302 1.694
O 1.781 -0.532 2.308
H -3.501 0.950 -0.679
H -3.129 1.095 1.128
H 0.254 -2.308 0.736
H -0.157 -2.456 -0.972
H -1.443 -2.439 0.236
H 0.920 -0.392 -2.444
H 1.930 -1.289 -1.317
H 2.375 0.354 -1.751
H 1.194 2.383 -0.596
H 0.624 2.396 2.144

20
product, -2.8 kcal/mol relative to the reactant
C -2.636 -0.052 0.722
C -1.453 -0.376 0.268
C -0.258 -0.696 -0.169
C 0.220 -2.126 -0.194
C 0.649 0.353 -0.699
C 1.040 0.233 -2.145
C 1.115 1.353 0.066
C 0.883 1.608 1.483
C 0.113 0.943 2.328
O -0.530 0.431 3.150
H -3.498 -0.032 0.069
H -2.776 0.206 1.764
H 1.144 -2.224 0.378
H 0.430 -2.444 -1.216
H -0.529 -2.793 0.227
H 0.157 0.248 -2.786
H 1.562 -0.706 -2.336
H 1.696 1.049 -2.441
H 1.772 2.076 -0.401
H 1.404 2.429 1.957

Changing bonds at start, saddle and product (Å; atoms numbered as listed): C5–C9 1.57, 2.14, 3.13


C=C=C[C@H]1N=C(F)C[C@]1(O)Cl → C=C=CC1N=C(F)CC1=O.Cl (loss of hydrogen chloride)

18
reactant, positions in Å
C -1.290 -2.005 1.974
C -0.830 -1.719 0.786
C -0.374 -1.430 -0.405
C -0.462 -0.057 -1.021
N -1.362 0.804 -0.253
C -0.632 1.548 0.452
F -1.138 2.421 1.305
C 0.854 1.442 0.324
C 0.925 0.665 -0.982
O 2.050 -0.131 -1.030
Cl 0.953 1.841 -2.362
H -2.308 -2.343 2.110
H -0.663 -1.909 2.850
H 0.107 -2.204 -0.990
H -0.820 -0.137 -2.046
H 1.268 0.839 1.133
H 1.360 2.401 0.290
H 2.116 -0.526 -1.904

18
transition state, 35.3 kcal/mol above the reactant
C -1.339 -1.976 2.035
C -0.858 -1.737 0.845
C -0.407 -1.492 -0.358
C -0.423 -0.099 -0.970
N -1.332 0.784 -0.250
C -0.637 1.523 0.492
F -1.173 2.411 1.304
C 0.854 1.395 0.453
C 0.968 0.444 -0.687
O 2.082 -0.011 -1.093
Cl 1.112 1.455 -3.088
H -2.381 -2.232 2.167
H -0.709 -1.926 2.910
H 0.030 -2.280 -0.959
H -0.654 -0.141 -2.028
H 1.276 0.981 1.371
H 1.375 2.323 0.218
H 1.972 0.079 -2.129

18
product, 0.2 kcal/mol relative to the reactant
C -1.565 -2.285 1.493
C -1.005 -1.715 0.461
C -0.471 -1.141 -0.584
C -0.378 0.359 -0.737
N -1.248 1.063 0.202
C -0.518 1.643 1.047
F -1.032 2.349 2.040
C 0.967 1.558 0.920
C 1.050 0.810 -0.398
O 2.044 0.620 -1.054
Cl 1.454 -0.864 -3.772
H -2.620 -2.520 1.490
H -0.987 -2.539 2.372
H -0.039 -1.733 -1.382
H -0.625 0.634 -1.763
H 1.425 0.987 1.728
H 1.454 2.531 0.868
H 1.847 -0.255 -2.701

Bond lengths, start to saddle to product (Å; atoms in order): C9–Cl11 1.81, 2.61, 3.79; O10–H18 0.96, 1.05, 1.88; Cl11–H18 2.68, 1.88, 1.29